Calculated reactions (gas phase, no zero-point energy; closed-shell steps only; machine-learned potential)

Start: OC1=C([SiH3])C1
  O=C1CC1=[SiH2].[H][H]   activation energy 2.23 ± 0.02 eV
  CC([SiH3])=C=O   activation energy 2.42 ± 0.02 eV
  CC(O)=C=[SiH2]   activation energy 2.79 ± 0.09 eV
  O=C1CC1[SiH3]   activation energy 2.82 ± 0.02 eV
  OC1=CC1=[SiH2].[H][H]   activation energy 3.09 ± 0.02 eV

* * *

Start: CC1OCCS1
  C=COCCS   activation energy 2.84 ± 0.02 eV
  C=CSCCO   activation energy 3.07 ± 0.02 eV
  C/C=[O+]/CC[S-]   activation energy 3.16 ± 0.09 eV
  C1CS1.CC=O   activation energy 3.24 ± 0.02 eV
  C=COC(C)S   activation energy 3.32 ± 0.09 eV
  C=CSC(C)O   activation energy 3.40 ± 0.02 eV
  C1CSCCO1   activation energy 3.95 ± 0.02 eV

* * *

Start: CC(=O)NCOC(=O)OCS(C)=O
  [CH2-][S+](O)COC(=O)OCNC(C)=O   activation energy 2.21 ± 0.04 eV
  CC(=O)NCOC(=O)O[CH-][S+](C)O   activation energy 2.25 ± 0.04 eV
  C=C(O)NCOC(=O)OCS(C)=O   activation energy 3.05 ± 0.04 eV